Calculated relative energies of isomers, kcal/mol (gas phase, electronic energies; best shapes found; ±0.6 kcal/mol)

C=C/C(=C\C=O)C(O)S  0.0
O=CCCC#CC(O)S  15.6
C=C=C([C@H]1CO1)[C@H](O)S  34.1